Substituent effects on [R]CN=C=O with dimethylborane (addition), computed (gas phase, no zero-point energy; relative to separate molecules; lowest routes found; machine-learned potential, ±0.7 kcal/mol)

R = isopropenyl: C=C(C)CN=C=O.CBC → C=C(C)C/N=C/OB(C)C

barrier, reaction energy (kcal/mol)
- methylthio  8.3  -39.3
- isopropenyl  8.4  -38.8
- 4-pyridyl  8.6  -39.7
- 2-oxopropyl  9.7  -37.7
- cyano  10.0  -42.4
- dimethylamino  11.1  -37.1
- acetyl  11.1  -37.5